Computed reactions and their energies (electronic energies, gas phase; products apart; closed-shell steps only; ±3 kJ/mol)

Cc1cc[cH:1][c:2](C[NH2:3])c1 → CC1=C[C:2]2(C[NH:3]2)[CH2:1]C=C1 (rearrangement): broken N3-H4; formed C1-H4, C2-N3; reaction energy 171 kJ/mol

Cc1ccc[c:1]([CH2:2][NH2:3])c1 → Cc1ccc[cH:1]c1.[CH2:2]=[NH:3] (fragmentation): broken C1-C2, N3-H4; formed C1-H4; reaction energy 95 kJ/mol